[3+2] cycloaddition, calculated (gas phase, electronic energies; relative to the pair in contact; ±0.9 kcal/mol)

barrier, reaction energy in kcal/mol
- Fc1ccc(CCl)cc1.[N-]=[N+]=[N-] → F[C@@]12C=CC(CCl)=C[C@@H]1N=N[N-]2: 36.9, +21.9
- Fc1ccc(CCl)cc1.[N-]=[N+]=[N-] → FC1=CC=C(CCl)[C@@H]2[N-]N=N[C@H]12: 37.9, +28.6
- Fc1ccc(CCl)cc1.[N-]=[N+]=[N-] → F[C@@]12C=CC(CCl)=C[C@@H]1[N-]N=N2: 36.8, +21.9
- Fc1ccc(CCl)cc1.[N-]=[N+]=[N-] → FC1=C[C@@H]2N=N[N-][C@]2(CCl)C=C1: 37.1, +26.7
- Fc1ccc(CCl)cc1.[N-]=[N+]=[N-] → FC1=C[C@@H]2[N-]N=N[C@]2(CCl)C=C1: 37.2, +26.7